CC#C/C=C\O with 6 partners: lowest computed barriers found (electronic energies, gas phase; reactants and products apart)

| partner | products | barrier (kcal/mol) | reaction energy (kcal/mol) |
|---|---|---|---|
| ethanol | CCO/C(C)=C/C=C\O | 53.5 ± 0.4 | -25.5 ± 0.4 |
| ammonia | CC=C=CC(N)O | 45.8 ± 0.5 | -9.3 ± 0.5 |
| phosphaethene | CC#CC(C=O)PC | 13.8 ± 0.6 | -31.1 ± 0.6 |
| hydrogen bromide | Br.CC=C=CC=O | 11.9 ± 0.5 | -3.3 ± 0.5 |
| imidazole | CC=C=CC=O.c1c[nH]cn1 | 35.9 ± 0.8 | -3.3 ± 0.8 |
| ozone | CC#C[C@@H]1OOO[C@@H]1O | 7.8 ± 0.4 | -49.9 ± 0.4 |